Lowest calculated barriers found (gas phase, no zero-point energy; products apart; ±2 kJ/mol)

{"reactant": "CC1N=CCCCN1", "reactions_kj_mol": [{"product": "CC1[N-]C=CCC[NH2+]1", "reaction_energy": 170, "barrier": 189, "type": "hydrogen shift"}, {"product": "C/C=N/CCCC=N", "reaction_energy": 29, "barrier": 278}, {"product": "C=C/N=C\\CCCN", "reaction_energy": 66, "barrier": 302}, {"product": "C.C1=CN=CNCC1", "reaction_energy": 38, "barrier": 304, "type": "loss of methane"}, {"product": "C=NC(C)/N=C\\CC", "reaction_energy": 61, "barrier": 449}]}